Calculated reactions, lowest barriers found (electronic energies, gas phase; products apart; from a machine-learned potential, ±3 kJ/mol)

**CC1(Br)CCBO1**

| product | barrier (kJ/mol) | reaction energy (kJ/mol) | kind |
|---|---|---|---|
| CC1=[O+][BH-](Br)CC1 | 90 | 6 |  |
| C=C(Br)CCBO | 307 | 55 |  |
| C/C(Br)=C/CBO | 358 | 37 |  |


**BOC(C=C)(CC)C(C)=O**

| product | barrier (kJ/mol) | reaction energy (kJ/mol) | kind |
|---|---|---|---|
| C=CC1(CC)O[BH2-][O+]=C1C | 5 | -10 | ring closure (ring of 5) |
| CCC1(C(C)=O)CCBO1 | 138 | -133 |  |
| BO/C(=C/C)C(C)=O.C=C | 240 | 103 | loss of ethylene |
| BO/C(C=C)=C(/C)O.C=C | 261 | 145 | loss of ethylene |
| BOC(C=C)(CC)C(=C)O | 292 | 52 | [1,3] hydrogen shift |
| BO/C(=C\C)CC.C=C=O | 293 | 101 | loss of ketene |